Computed activation energies (electronic energies, gas phase; relative to separate molecules; closed-shell steps only; from a machine-learned potential)

C=C(Br)[C@](C)(OC)[Si@@H](C)SN
→ C/C(Br)=C(/C)[SiH](C)SN.C=O: Ea = 176 ± 3 kJ/mol
→ CO/C(C)=C(/Br)[Si](C)(C)SN: Ea = 453 ± 3 kJ/mol

* * *

C=C1O[C@H](N)[C@H](O)[C@]1(O)F
→ C=C1O[C@H](N)[C@H](O)C1=O.F: Ea = 174 ± 3 kJ/mol
→ C=C(O)[C@@](O)(F)[C@@H](O)C=N: Ea = 177 ± 3 kJ/mol
→ C=C(OC=N)C(O)(F)[CH-][OH2+]: Ea = 357 ± 3 kJ/mol

* * *

C=CC(C)(O)PC
→ C=CC(C)=O.CP: Ea = 213 ± 2 kJ/mol
→ C=C/C(C)=P/C.O: Ea = 236 ± 2 kJ/mol
→ CP1CCC1(C)O: Ea = 247 ± 9 kJ/mol
→ C=CC(C)=[PH](C)O: Ea = 251 ± 2 kJ/mol
→ C=CC(=C)PC.O: Ea = 286 ± 2 kJ/mol
→ C=C.CPC(C)=O: Ea = 368 ± 2 kJ/mol
→ C.C=CC(=O)PC: Ea = 374 ± 2 kJ/mol

* * *

CSC1=COC(O)CC1
→ CSC(C=O)CCC=O: Ea = 170 ± 3 kJ/mol
→ CS/C(=C/O)CCC=O: Ea = 199 ± 3 kJ/mol
→ C=C(C=O)SC.C=CO: Ea = 216 ± 3 kJ/mol
→ CS/C(=C/O)C/C=C/O: Ea = 285 ± 3 kJ/mol
→ CC/C(=C\OC=O)SC: Ea = 370 ± 3 kJ/mol

* * *

Cn1cnnc1.PNCC=S
→ CN1C=NNC1PNCC=S: Ea = 178 ± 3 kJ/mol
→ CN1C=NN(PNCC=S)C1: Ea = 202 ± 3 kJ/mol

* * *

C=C1CCP(Cl)CC1
→ C=C1CC=PCC1.Cl: Ea = 259 ± 2 kJ/mol
→ ClCC12CCP1CC2: Ea = 342 ± 2 kJ/mol
→ CC1=CCP(Cl)CC1: Ea = 344 ± 2 kJ/mol
→ C#CCCP(Cl)CC: Ea = 501 ± 9 kJ/mol

* * *

CN[C@H]1SC[C@@H]1C
→ CN/C=C(\C)CS: Ea = 207 ± 2 kJ/mol
→ C=CC.CNC=S: Ea = 246 ± 2 kJ/mol

* * *

CCC(=N)C(CN)OP
→ C=N.CC/C(N)=C\OP: Ea = 198 ± 3 kJ/mol
→ CC[C@]1(N)NC[C@@H]1OP: Ea = 261 ± 3 kJ/mol
→ CCC(=N)/C=C/N.OP: Ea = 283 ± 3 kJ/mol
→ CC/C(N)=C(/CN)OP: Ea = 288 ± 3 kJ/mol
→ CC.N#CC(CN)OP: Ea = 429 ± 3 kJ/mol

* * *

C[C@H]1C[C@]12COC2=O
→ C=C1CC1C.O=C=O: Ea = 208 ± 2 kJ/mol
→ C=CCC1=C(O)OC1: Ea = 218 ± 1 kJ/mol
→ C=O.CC1CC1=C=O: Ea = 268 ± 1 kJ/mol

* * *

CC#C/N=C(\O)CS
→ CC=C=NC(=O)CS: Ea = 110 ± 2 kJ/mol
→ CC#CNC1(O)CS1: Ea = 127 ± 2 kJ/mol
→ CC=C=NC1(O)CS1: Ea = 221 ± 2 kJ/mol
→ CC#CN/C(O)=C/S: Ea = 283 ± 2 kJ/mol

* * *

CC/C=C1\C(=O)COC1Br
→ C/C=C/C1=C(O)COC1Br: Ea = 143 ± 3 kJ/mol
→ Br.C/C=C\C1=COCC1=O: Ea = 156 ± 3 kJ/mol
→ C[C@H]1CC2=C(CO[C@@H]2Br)O1: Ea = 243 ± 3 kJ/mol
→ OC1=C(C2CC2)C(Br)OC1: Ea = 253 ± 3 kJ/mol
→ CC/C=C(/C=O)C(=O)CBr: Ea = 258 ± 3 kJ/mol
→ C=CC1=C(OC)COC1Br: Ea = 307 ± 3 kJ/mol

* * *

[O+]#CC1=C(Cl)NC[BH2-]1
→ O=C=C1BCNC1Cl: Ea = 196 ± 2 kJ/mol